Isomers, calculated energies in kcal/mol (gas phase, electronic energies; best shapes found; ±0.5 kcal/mol)

CC1CCP(C)N1 < C/C=C/CP(C)N < C/C=N/P(C)CC < C=CCCP(C)N < C=PNC(C)CC < CCC(C)/N=P\C
0, 11, 14, 15, 19, 21

C=C1C(=N)C1C=O < C=C=C1N=CC1O < C=C=C=[NH+]/C=C/[O-] < C=C=C1N[C@H]2O[C@@H]12
0, 8, 23, 24

CSC1OCC1=O < CSC1=C(O)CO1 < CSC1OC=C1O < CS[C@H]1O[C@@H]2O[C@@H]21
0, 17, 20, 28

C[C@H](N)[C@@H]1SCOC1=S < COC(=S)/C(S)=C(\C)N < COC(=S)C(=S)C(C)N
0, 4, 13

CSC1=C(C)CC(O)C=C1 < C=C(C)/C(=C\C=C\O)SC ≈ C=C(C)C(=S)/C=C\C(C)O
0, 17, 17

CC1CCC=CC1=N < NC1=C[C@H]2CC[C@@H]1C2 < CC1CCC=C=C1N < C/C=C\CC=C=CN
0, 4, 43, 45